Lowest calculated barriers found (gas phase, electronic energies; reactants and products apart; closed-shell steps only; machine-learned potential)

C/C(S)=C(/N)C1CN1N
* CC(S)/C(N)=C\C=N\N, Ea = 39.7 ± 2.1 kcal/mol   ΔE = -20.3 ± 0.6 kcal/mol
* C=C(S)/C(N)=C/CNN, Ea = 60.6 ± 0.8 kcal/mol   ΔE = -7.3 ± 0.6 kcal/mol
* C/C(S)=C(/N)CCN=N, Ea = 65.1 ± 2.1 kcal/mol   ΔE = -13.3 ± 0.6 kcal/mol
C1C2=C1SONO2.O=CCN(Cl)Br
* ClN(Br)/C=C/O[C@]12C[C@H]1ONOS2, Ea = 24.0 ± 0.9 kcal/mol   ΔE = -35.0 ± 0.9 kcal/mol  (addition)
CC(C)=C(O)CCS
* CC(C)C(=O)CCS, Ea = 63.0 ± 0.6 kcal/mol   ΔE = -9.9 ± 0.6 kcal/mol  ([1,3] hydrogen shift)
* C=CC(O)=C(C)C.S, Ea = 74.0 ± 0.6 kcal/mol   ΔE = +19.0 ± 0.6 kcal/mol  (loss of hydrogen sulfide)
* C=S.CC(C)=C(C)O, Ea = 81.0 ± 0.6 kcal/mol   ΔE = +27.2 ± 0.6 kcal/mol
* CC(C)=C=CCS.O, Ea = 83.5 ± 0.6 kcal/mol   ΔE = +27.1 ± 0.6 kcal/mol  (loss of water)
C=C(C)CSS.FC1(Cl)O[SiH2]1
* C[C@]1(CSS)C[SiH2]O[C@]1(F)Cl, Ea = 16.6 ± 0.8 kcal/mol   ΔE = -67.3 ± 0.8 kcal/mol
* C[C@]1(CSS)C[C@@](F)(Cl)O[SiH2]1, Ea = 20.7 ± 0.8 kcal/mol   ΔE = -63.8 ± 0.8 kcal/mol
* C[C@H](CSS)C[Si@@H]1O[C@]1(F)Cl, Ea = 24.3 ± 0.8 kcal/mol   ΔE = -35.8 ± 0.8 kcal/mol  (addition)
CCSC(=N)C(C)C=O
* C/C=C\O.CCSC#N, Ea = 41.2 ± 0.6 kcal/mol   ΔE = +20.4 ± 0.6 kcal/mol
* C=C.CC(C=O)C(N)=S, Ea = 46.5 ± 0.6 kcal/mol   ΔE = +15.1 ± 0.6 kcal/mol  (loss of ethylene)
* CCNC(=S)C(C)C=O, Ea = 60.2 ± 0.6 kcal/mol   ΔE = -8.4 ± 0.6 kcal/mol  ([1,3] shift of a group)
* CCSC1=N[C@H](O)[C@@H]1C, Ea = 66.3 ± 0.6 kcal/mol   ΔE = +12.7 ± 0.6 kcal/mol
* CCSC(=N)/C(C)=C\O, Ea = 72.5 ± 0.6 kcal/mol   ΔE = +1.3 ± 0.6 kcal/mol  ([1,3] hydrogen shift)
* C=CC(=N)SCC.C=O, Ea = 78.5 ± 0.7 kcal/mol   ΔE = +30.5 ± 0.6 kcal/mol  (loss of formaldehyde)
CC(=O)/N=C\C1CS1
* CC(=O)/N=C\CC=S, Ea = 53.9 ± 0.6 kcal/mol   ΔE = +3.7 ± 0.6 kcal/mol
CNOC(=O)[C@H](C)[C@@H](C)F
* C=N.C[C@@H](F)[C@@H](C)C(=O)O, Ea = 45.2 ± 0.7 kcal/mol   ΔE = -18.7 ± 0.7 kcal/mol
* C/C=C(\C)C(=O)ONC.F, Ea = 58.8 ± 0.7 kcal/mol   ΔE = +12.4 ± 0.7 kcal/mol  (loss of hydrogen fluoride)
* C=CC(C)C(=O)ONC.F, Ea = 60.9 ± 0.7 kcal/mol   ΔE = +17.3 ± 0.7 kcal/mol  (loss of hydrogen fluoride)
* C/C=C(/O)ONC.C=CF, Ea = 74.6 ± 0.7 kcal/mol   ΔE = +53.9 ± 0.7 kcal/mol
* CC(=C=O)C(C)F.CNO, Ea = 79.8 ± 0.7 kcal/mol   ΔE = +40.3 ± 0.7 kcal/mol
C#CC#CNC#CC
* CC1=C=[NH+][C-]=C=C=C1, Ea = 58.3 ± 0.7 kcal/mol   ΔE = +39.7 ± 0.6 kcal/mol  (ring closure (ring of 7))
* C#C/C=[C-]/[NH+]=C=C=C, Ea = 58.3 ± 0.6 kcal/mol   ΔE = +36.4 ± 0.6 kcal/mol  ([1,6] hydrogen shift)
* C#CC1=C=[NH+][C-]=C1C, Ea = 61.2 ± 2.1 kcal/mol   ΔE = +24.8 ± 2.1 kcal/mol  (ring closure (ring of 5))